Easiest reactions found, calculated (gas phase, no zero-point energy; closed-shell steps only; ±0.03 eV)

Reactions of C[C@]12N[C@H]1CN=C2C#N
- CC1=C(C#N)N=CCN1: barrier 2.52 eV, energy change -0.75 eV
- CC1=C(C#N)N=CC1N: barrier 2.68 eV, energy change -0.58 eV
- CC1=NCCN=C1C#N: barrier 2.92 eV, energy change -0.56 eV
- C[C@]12N[C@H]1C=NC2=C=N: barrier 4.26 eV, energy change +1.01 eV